Calculated reactions and barriers (gas phase, no zero-point energy; reactants and products apart; from a machine-learned potential, ±2 kJ/mol)

C[SH:3].N[C:1](CBr)=[O:2]>>C[S:3][C:1](N)(CBr)[OH:2]
broken S3-H4; formed C1-S3, O2-H4
ΔE = 12 kJ/mol, activation energy 141 kJ/mol

C[SH:3].O=[C:1](CBr)[NH2:2]>>C[S:3][C:1](=O)CBr.[NH3:2]
broken C1-N2, S3-H4; formed C1-S3, N2-H4
ΔE = 17 kJ/mol, activation energy 146 kJ/mol


O[C:1](CCBr)=[O:2].[BrH:3]>>O[C:1](CCBr)([OH:2])[Br:3]
broken Br3-H4; formed C1-Br3, O2-H4
ΔE = 22 kJ/mol, activation energy 86 kJ/mol

O=[C:1](CCBr)[OH:2].[BrH:3]>>O=[C:1](CCBr)[Br:3].[OH2:2]
broken C1-O2, Br3-H4; formed C1-Br3, O2-H4
ΔE = 35 kJ/mol, activation energy 117 kJ/mol